[R]C=C[N+](=O)[O-] (ring closure (ring of 4)): calculated barriers for 12 substituents R (gas phase, no zero-point energy; lowest routes found; machine-learned potential, ±0.5 kcal/mol)

R = chloro: O=[N+]([O-])/C=C/Cl → [O-][N+]1=CC(Cl)O1

barrier, kcal/mol
CN(C)/C=C/[N+](=O)[O-] → CN(C)C1C=[N+]([O-])O1: 29.9
CS/C=C/[N+](=O)[O-] → CSC1C=[N+]([O-])O1: 39.8
O=[N+]([O-])/C=C/F → [O-][N+]1=CC(F)O1: 41.0
O=[N+]([O-])/C=C/Cl → [O-][N+]1=CC(Cl)O1: 44.6
CP(C)/C=C/[N+](=O)[O-] → CP(C)C1C=[N+]([O-])O1: 45.2
O=[N+]([O-])/C=C/C1CC1 → [O-][N+]1=CC(C2CC2)O1: 45.3
CC(C)(C)/C=C/[N+](=O)[O-] → CC(C)(C)C1C=[N+]([O-])O1: 48.1
COC/C=C/[N+](=O)[O-] → COCC1C=[N+]([O-])O1: 49.0
C#C/C=C/[N+](=O)[O-] → C#CC1C=[N+]([O-])O1: 49.5
N#C/C=C/[N+](=O)[O-] → N#CC1C=[N+]([O-])O1: 52.3
C=C[N+](=O)[O-] → [O-][N+]1=CCO1: 52.3
O=[N+]([O-])/C=C/C(F)(F)F → [O-][N+]1=CC(C(F)(F)F)O1: 53.4